Calculated relative energies of isomers, kJ/mol (gas phase, no zero-point energy; best shapes found; machine-learned potential, ±3 kJ/mol)

CC[C@@H]1O[SiH2]C[C@]1(C)C[SiH3]  0
CCC(=O)C(C)(C)C([SiH3])[SiH3]  126
CCC(=O)C(C)(C[SiH3])C[SiH3]  138
C/C=C(\O)C(C)(C[SiH3])C[SiH3]  181

---

O[C@@H](S)C1=CC[C@H](Cl)C1  0
C=C/C(=C/CCl)C(O)S  80
O[C@@H](S)C1=CC[C@@H]1CCl  104

---

CCC1CC(N=O)=CS1  0
C[C@@H]1C[C@@H]1/C(C=S)=N\O  56
CCCC1ON=C1C=S  62
CC/C=C/C(=C\S)N=O  78
CC/C=C\C(=C/S)N=O  80
CCC/C=C(\C=S)N=O  91
C=C/C(=C\SCC)N=O  94
C[C@@H]1C[C@@H]1/C(=C\S)N=O  107

---

CC1=C(C)C(C)OC1=O  0
CC1=C(C)C(=O)OCC1  34
C=C/C(C)=C(/C)C(=O)O  76
C=C(C(=O)O)/C(C)=C\C  78
CC1=CCOC(O)=C1C  121
CC(=C=O)/C(C)=C\CO  188

---

C=C=[N+]=C(C)O[B-](F)(F)F  0
CC1=[NH+]/C(=C\F)[B-](F)(F)O1  6
C#C/[NH+]=C(/C)O[B-](F)(F)F  14
C#CNC(C)(F)OB(F)F  99

---

N=CC(Br)CC(=O)O  0
CC(Br)/C=N\C(=O)O  8
OC1(O)CC(Br)C=N1  28
C=CC(Br)N=C(O)O  61

---

C=NCC=C=CC#CC  0
CC#CC#CC1CN1C  40
CC#C[C-]=C=C1C[NH+]1C  210

---

C=CC(=O)OC(Cl)C=C  0
C=CC(=O)OC/C=C/Cl  0
C=C=C1OCCC(Cl)O1  133
C=C=C1OCC(CCl)O1  137
C=C=C(O)OC(Cl)C=C  182

---

C=C/C(F)=C1/CC=C1N  0
C=C/C(N)=C1\CC=C1F  2
C=C/C(N)=C1/CC=C1F  3
C=CC(N)=C=C(F)C=C  34
C=CC1=[C-]C(F)=CC[NH2+]1  173

---

CC/N=C(\C)C(C)(F)Cl  0
CCC(F)(Cl)/C(C)=N/C  8
CCN(C)/C(C)=C(/F)Cl  90
CCN(C)[C]C(C)(F)Cl  180
C=C([C-](F)Cl)[NH+](C)CC  299